Calculated reactions (electronic energies, gas phase; relative to separate molecules; closed-shell steps only)

Start: C[C@]12CCC[C@@]1(Cl)C2

| product | barrier (kcal/mol) |
|---|---|
| C=C1CCCC(Cl)C1 | 69.5 ± 2.1 |
| C=C1CCCC1(C)Cl | 73.8 ± 0.6 |
| CC1=CCCC1(C)Cl | 77.7 ± 0.6 |
| CC1(C)CCC=C1Cl | 78.3 ± 2.1 |

---

Start: C[C@H]1OC[C@@H](C#CCl)O1

| product | barrier (kcal/mol) |
|---|---|
| CC1OCC=C=C(Cl)O1 | 60.3 ± 0.6 |
| C=COCC(O)C#CCl | 66.1 ± 0.6 |
| C=COC(C#CCl)CO | 67.2 ± 0.6 |
| CC(O)O/C=C/C#CCl | 77.1 ± 0.6 |
| CCOCC(=O)C#CCl | 81.5 ± 0.6 |
| C=C(C#CCl)OC(C)O | 84.0 ± 0.6 |
| CCOC(C#CCl)C=O | 86.0 ± 0.7 |

---

Start: OC(O)C1=CC1.SC1(S)CC1

| product | barrier (kcal/mol) |
|---|---|
| OC(O)[C@H]1C[C@@H]1SC1(S)CC1 | 53.4 ± 0.8 |

---

Start: CC(C)[C@H](N)[C@@](C)([SiH3])Cl

| product | barrier (kcal/mol) |
|---|---|
| CC(C)[C@H](N)[C@H](C)[SiH2]Cl | 41.8 ± 0.6 |
| C=C([SiH3])C(N)C(C)C.Cl | 46.5 ± 0.6 |
| CC(C)=CC(C)([SiH3])Cl.N | 76.5 ± 0.7 |

---

Start: COC1=[S+]SNC[BH-]1Cl

| product | barrier (kcal/mol) |
|---|---|
| COC1SSNCB1Cl | 9.3 ± 0.6 |
| COC12CNS[S+]1[BH-]2Cl | 12.3 ± 0.6 |
| COC(=S)[BH-](Cl)C[NH+]=S | 32.3 ± 2.1 |
| COC(=S)B(C)Cl.N=S | 49.2 ± 0.7 |

---

Start: C1OP[C@H]2O[C@@H]12.CNCC(=N)F

| product | barrier (kcal/mol) |
|---|---|
| CNC[C@](N)(F)P1OC[C@@H]2O[C@@H]21 | 51.1 ± 2.2 |
| N=C(F)CNCOC1COPC1 | 64.7 ± 0.9 |